Calculated reactions, lowest barriers found (gas phase, no zero-point energy; reactants and products apart; closed-shell steps only; from a machine-learned potential)

From O=C(F)CS.[O-]C1=NC2=N[S+]12
- O=C(F)C(S)n1cnc(=O)s1: reaction energy -272 ± 3 kJ/mol   activation energy 55 ± 9 kJ/mol

From C=CS[C@H](C)[C@H](C)C=N
- C=CC(C)C=N.CC=S: reaction energy 89 ± 3 kJ/mol   activation energy 203 ± 3 kJ/mol
- C=CC(C)C=N.C=CS: reaction energy 101 ± 3 kJ/mol   activation energy 286 ± 3 kJ/mol
- C[C@H]1SCCN=C[C@H]1C: reaction energy -54 ± 3 kJ/mol   activation energy 365 ± 3 kJ/mol
- C#C.C[C@@H](S)[C@H](C)C=N: reaction energy 158 ± 3 kJ/mol   activation energy 373 ± 3 kJ/mol  (loss of acetylene)

From C=C1N(C)O[C@H](C)[C@@]1(C)CO
- C=O.CC1=C(C)N(C)OC1C: reaction energy 77 ± 3 kJ/mol   activation energy 146 ± 3 kJ/mol  (loss of formaldehyde)
- C=NC(=C)[C@](C)(CO)[C@@H](C)O: reaction energy -100 ± 3 kJ/mol   activation energy 253 ± 3 kJ/mol
- C=CC(C)(CO)/C(C)=[N+](/C)[O-]: reaction energy 61 ± 3 kJ/mol   activation energy 293 ± 4 kJ/mol
- [CH-]=C1[NH+](C)OC(C)C1(C)CO: reaction energy 266 ± 3 kJ/mol   activation energy 324 ± 3 kJ/mol  ([1,3] hydrogen shift)
- C=C1[C@@H](C)[C@@H](C)ON1C.C=O: reaction energy 90 ± 3 kJ/mol   activation energy 391 ± 3 kJ/mol  (loss of formaldehyde)

From N#C/C=C/c1cccc([N+](=O)[O-])c1
- N#C/C=C/c1cccc(ON=O)c1: reaction energy 4 ± 4 kJ/mol   activation energy 269 ± 4 kJ/mol  ([1,2] shift of a group)

From CC/C=C\CC.O=C1[C@H]2[C@H](S)[C@@H]12
- C/C=C\[C@H](CC)[C@@]1(O)[C@H]2[C@H](S)[C@H]21: reaction energy -55 ± 4 kJ/mol   activation energy 150 ± 4 kJ/mol  (addition)
- CCC[C@H](CC)S[C@H]1[C@@H]2C(=O)[C@H]12: reaction energy -100 ± 4 kJ/mol   activation energy 198 ± 4 kJ/mol  (addition)

From O[C@H]1CCC[C@H](Cl)C1=S
- C=CCC(O)/C(S)=C\Cl: reaction energy 122 ± 3 kJ/mol   activation energy 282 ± 3 kJ/mol
- OC(C=S)CC/C=C/Cl: reaction energy 106 ± 3 kJ/mol   activation energy 300 ± 3 kJ/mol
- O.S=C1C=CCCC1Cl: reaction energy 43 ± 3 kJ/mol   activation energy 335 ± 3 kJ/mol  (loss of water)
- S=C1OC1CCCCCl: reaction energy 133 ± 3 kJ/mol   activation energy 379 ± 3 kJ/mol
- O=CCCCC(Cl)C=S: reaction energy 76 ± 3 kJ/mol   activation energy 411 ± 3 kJ/mol

From CC[C@]1(C)C[C@@H]1F
- C=CC(C)(F)CC: reaction energy -49 ± 2 kJ/mol   activation energy 239 ± 2 kJ/mol
- CC/C(C)=C(/C)F: reaction energy -52 ± 2 kJ/mol   activation energy 287 ± 2 kJ/mol
- C/C=C(/C)C(C)F: reaction energy -46 ± 2 kJ/mol   activation energy 296 ± 2 kJ/mol
- CCC1(C)C=C1.F: reaction energy 155 ± 2 kJ/mol   activation energy 339 ± 2 kJ/mol  (loss of hydrogen fluoride)

From CC(C)=NC#N
- C=C(C)N=C=N: reaction energy 45 ± 2 kJ/mol   activation energy 248 ± 2 kJ/mol  ([1,5] hydrogen shift)
- C=C(C)NC#N: reaction energy 28 ± 2 kJ/mol   activation energy 323 ± 2 kJ/mol

From C=C=C1CC(=S)/C1=C/O
- CC1=C2CC(=S)C2=CO1: reaction energy -62 ± 3 kJ/mol   activation energy 173 ± 3 kJ/mol

From NN1CCN2ON=C12
- NN1CCN=C1N=O: reaction energy -162 ± 9 kJ/mol   activation energy 64 ± 9 kJ/mol  (ring opening)

From C=C1CC1N(S)CO/C=C\F
- C=C(C)/C=[N+](/[S-])CO/C=C\F: reaction energy -71 ± 3 kJ/mol   activation energy 186 ± 3 kJ/mol
- C=C/C=C/N(S)CO/C=C\F: reaction energy -94 ± 3 kJ/mol   activation energy 322 ± 9 kJ/mol

From CC(S)/C=C\[BH2-][N+]1=COC1(C)C
- CC(C)=[N+]([BH2-]/C=C\C(C)S)C=O: reaction energy -41 ± 4 kJ/mol   activation energy 104 ± 4 kJ/mol  (ring opening)
- CC(S)/C=C\BN1COC1(C)C: reaction energy -92 ± 4 kJ/mol   activation energy 125 ± 4 kJ/mol  ([1,3] hydrogen shift)
- CC(S)/C=C\[BH-]1C2OC(C)(C)[NH+]12: reaction energy 30 ± 4 kJ/mol   activation energy 351 ± 4 kJ/mol